Calculated relative energies of isomers, kcal/mol (electronic energies, gas phase; best shapes found; ±0.3 kcal/mol)

COC(C)C(C)=O  0.0
C=CC(C)(O)OC  8.1
C=C(OC)C(C)O  10.2
C[C@@H](O)[C@@]1(C)CO1  11.7
CO[C@]1(C)O[C@@H]1C  17.4